Loss of ammonia, calculated (gas phase, no zero-point energy; products apart; closed-shell steps only; from a machine-learned potential, ±0.6 kcal/mol)

barrier, reaction energy in kcal/mol
CNCN(C)N | C=NCNC.N | 75.6 | -8.4
C[C@]1(N)CC(O)(O)[C@@H]1N | CC1=C(N)C(O)(O)C1.N | 73.2 | 18.7
C=C[C@](C)(N)[C@@H](N)CC | C=CC(C)(N)/C=C/C.N | 77.2 | 14.9
C/N=C1\NCC1(C)N | C=C1CN/C1=N\C.N | 75.5 | 20.9
NCPCCC(N)CNN | N.NCPC/C=C/CNN | 72.8 | 15.8
CC1=CC(C)(C)OC1(C)N | C=C1OC(C)(C)C=C1C.N | 72.9 | 15.3